Computed reactions, easiest found (gas phase, no zero-point energy; relative to the pair in contact; products in contact; closed-shell steps only; from a machine-learned potential)

Start: CN(C)/C=C/S.[Cl-]

| product | reaction energy (eV) | barrier (eV) |
|---|---|---|
| CCl.C[N-]/C=C/S | 1.66 ± 0.02 | 2.02 ± 0.02 |
| CN(C)/C=C/Cl.[SH-] | 1.23 ± 0.02 | 2.69 ± 0.02 |
| C=[NH+]C.[CH-]=CS.[Cl-] | 2.71 ± 0.03 | 4.39 ± 0.02 |

Start: CN(C)/C=C/[Si](C)(C)C.[Cl-]

| product | reaction energy (eV) | barrier (eV) |
|---|---|---|
| CCl.C[N-]/C=C/[Si](C)(C)C | 1.70 ± 0.03 | 2.06 ± 0.03 |
| CN(C)/C=C/[Si](C)(C)Cl.[CH3-] | 2.30 ± 0.03 | 3.02 ± 0.03 |

Start: CS/C=C/N(C)C.[Cl-]

| product | reaction energy (eV) | barrier (eV) |
|---|---|---|
| CCl.CN(C)/C=C/[S-] | 1.18 ± 0.02 | 1.61 ± 0.02 |
| CCl.C[N-]/C=C/SC | 1.75 ± 0.02 | 2.15 ± 0.03 |
| CN(C)/C=C/Cl.C[S-] | 1.55 ± 0.02 | 2.87 ± 0.02 |
| CN(C)/C=C\Cl.C[S-] | 1.54 ± 0.02 | 2.99 ± 0.02 |

Start: CN(C)/C=C/B(O)O.[Cl-]

| product | reaction energy (eV) | barrier (eV) |
|---|---|---|
| C/N=C\C=[B-](O)O.CCl | 1.41 ± 0.03 | 1.80 ± 0.03 |
| C/N=C/C=[B-](O)O.CCl | 1.53 ± 0.03 | 1.93 ± 0.03 |

Start: CN(C)/C=C/[SiH3].[Cl-]

| product | reaction energy (eV) | barrier (eV) |
|---|---|---|
| CCl.C[N-]/C=C/[SiH3] | 1.76 ± 0.02 | 2.16 ± 0.02 |
| C#C[SiH3].CNC.[Cl-] | 1.45 ± 0.02 | 4.32 ± 0.02 |
| C=C[SiH3].C=NC.[Cl-] | 0.93 ± 0.02 | 4.81 ± 0.02 |

Start: CC(=O)C/C=C/N(C)C.[Cl-]

| product | reaction energy (eV) | barrier (eV) |
|---|---|---|
| CCl.C[N-]/C=C/CC(C)=O | 1.89 ± 0.03 | 3.68 ± 0.09 |
| C#CN(C)C.CC(C)=O.[Cl-] | 1.61 ± 0.03 | 4.12 ± 0.03 |

Start: CO/C=C/N(C)C.[Cl-]

| product | reaction energy (eV) | barrier (eV) |
|---|---|---|
| CCl.CN(C)/C=C/[O-] | 1.26 ± 0.02 | 1.62 ± 0.02 |
| CCl.C[N-]/C=C/OC | 2.18 ± 0.02 | 2.39 ± 0.02 |
| CN(C)/C=C/Cl.C[O-] | 2.09 ± 0.02 | 2.80 ± 0.02 |
| C=O.[CH-]=C[NH+](C)C.[Cl-] | 2.11 ± 0.03 | 4.41 ± 0.02 |

Start: CN(C)/C=C/C(N)=O.[Cl-]

| product | reaction energy (eV) | barrier (eV) |
|---|---|---|
| C/N=C/C=C(/N)[O-].CCl | 1.50 ± 0.03 | 1.99 ± 0.03 |
| C=[NH+]C.[CH-]=CC(N)=O.[Cl-] | 2.90 ± 0.03 | 4.47 ± 0.03 |

Start: CN(C)/C=C/C(F)(F)F.[Cl-]

| product | reaction energy (eV) | barrier (eV) |
|---|---|---|
| CNC.FC(F)(F)/C=[C-]/Cl | 2.49 ± 0.03 | 3.51 ± 0.03 |
| CCl.C[N-]/C=C/C(F)(F)F | 1.68 ± 0.03 | 3.62 ± 0.03 |

Start: CN(C)/C=C\CO.[Cl-]

| product | reaction energy (eV) | barrier (eV) |
|---|---|---|
| CCl.C[N-]/C=C\CO | 1.60 ± 0.03 | 1.91 ± 0.03 |
| CN(C)CC1CO1.[Cl-] | 0.56 ± 0.02 | 2.73 ± 0.02 |
| CNC.[O-]C/C=C/Cl | 1.65 ± 0.02 | 3.17 ± 0.02 |

Start: CN(C)/C=C/CO.[Cl-]

| product | reaction energy (eV) | barrier (eV) |
|---|---|---|
| CCl.C[N-]/C=C/CO | 1.53 ± 0.02 | 1.90 ± 0.02 |

Start: CN(C)/C=C/C1CC1.[Cl-]

| product | reaction energy (eV) | barrier (eV) |
|---|---|---|
| CN(C)/C=C/[CH-]CCCl | 1.69 ± 0.03 | 2.61 ± 0.09 |
| [CH2-]C(/C=C/N(C)C)CCl | 2.54 ± 0.03 | 3.30 ± 0.09 |
| [CH2-]CC(Cl)/C=C/N(C)C | 2.47 ± 0.09 | 3.38 ± 0.09 |